Calculated reactions, lowest barriers found (electronic energies, gas phase; products apart, ions in contact; closed-shell steps only)

Start: C=CC([SiH3])CC

| product | barrier (kcal/mol) | reaction energy (kcal/mol) | kind |
|---|---|---|---|
| CC/C=C\C[SiH3] | 46.9 ± 0.4 | -2.3 ± 0.4 | [1,3] shift of a group |
| CC[C@H]1[SiH2][C@@H]1C | 53.1 ± 0.4 | 8.2 ± 0.4 |  |
| C/C=C/[SiH3].C=C | 57.6 ± 0.5 | 22.9 ± 0.4 | loss of ethylene |
| CCC1CC[SiH2]1 | 67.5 ± 2.0 | -5.7 ± 0.4 |  |
| C=C[SiH2]CCC | 103.8 ± 0.4 | -7.3 ± 0.4 |  |

* * *

Start: CSCC(=C=C=CN)C(C)N

| product | barrier (kcal/mol) | reaction energy (kcal/mol) | kind |
|---|---|---|---|
| CC=N.CSCC#C/C=C\N | 45.4 ± 0.8 | 6.6 ± 0.8 |  |
| CSCC(=C=CC=N)C(C)N | 52.3 ± 0.8 | -10.3 ± 0.8 | [1,3] hydrogen shift |

* * *

Start: C=C/C(CC(F)(F)F)=[O+]/C(C)(C)C

| product | barrier (kcal/mol) | reaction energy (kcal/mol) | kind |
|---|---|---|---|
| C.C=C/C(=C\C(F)(F)F)[O+]=C(C)C | 71.0 ± 0.9 | 24.3 ± 0.9 | loss of methane |

* * *

Start: CCO/C=C/F

| product | barrier (kcal/mol) | reaction energy (kcal/mol) | kind |
|---|---|---|---|
| C=C.O=CCF | 49.4 ± 0.5 | 9.3 ± 0.5 | loss of ethylene |
| C=CF.CC=O | 101.8 ± 2.0 | 2.8 ± 0.4 | loss of acetaldehyde |